Calculated reactions, lowest barriers found (gas phase, no zero-point energy; products apart; machine-learned potential, ±0.6 kcal/mol)

# CO/C(=C\PC)N(C)S

| product | barrier (kcal/mol) | reaction energy (kcal/mol) | kind |
|---|---|---|---|
| CN(S)C(=O)C=[PH](C)C | 51.2 | -23.3 | [1,4] shift of a group |
| CN(C)S.CPC=C=O | 65.2 | 7.6 |  |